Retro-[4+2] cycloaddition: 12 computed examples (gas phase, electronic energies; products apart; closed-shell steps only; machine-learned potential, ±0.6 kcal/mol)

reaction energy in kcal/mol
CC(=N)CC1CN=CSN1>>C=NC=S.CC(=N)CC=N  28.8
OC1ONC=C=C1CCl>>N=CC#CCCl.O=CO  -48.8
CNC1=C=CNCC1Cl>>C#C/C(=C\Cl)NC.C=N  26.2
S=C=NC1=CCOCP1>>C=CC(=P)N=C=S.C=O  27.2
CC1(F)N=C=CCO1>>C#C/N=C(/C)F.C=O  14.6
C1=C2CCON12>>C=C1C=N1.C=O  -23.8
NC1=C=C(Cl)OCC1>>C=C.NC#CC(=O)Cl  10.7
COC1=C=CCC(N)=N1>>C=CC#COC.N#CN  25.4
C=NO[C@@H]1N=NC[C@H](S)O1>>C=N/N=C\ON=C.O=CS  7.7
Br[C@@H]1SCC2=N[C@@H]1SB2>>C=C1BSC=N1.S=CBr  -1.4
CC(=O)C1=NC(C)CC(=O)O1>>C/C=N/C(=O)C(C)=O.C=C=O  42.9
CC1(C)ONC=C(F)O1>>CC(C)=O.N=CC(=O)F  -38.8